Calculated relative energies of isomers, kJ/mol (gas phase, electronic energies; best shapes found; machine-learned potential)

C=C1OC=CC(=C=O)C1=C=S  0
C=C1OCC2=C(C2=O)C1=C=S  135 ± 3
C=C1OC=C2C(=O)C2=C1C=S  172 ± 3
CC1=C(C#[S+])C2=C([O-])C2=CO1  238 ± 9
C=C1OC=C2C(O)=C2C1=C=S  256 ± 3
C=C([O-])/C(C#[S+])=C1\C(=C)C1=O  267 ± 9
C=C1O[C@@H]2S[C][C@H]1C1=C2C1=O  290 ± 3

---

C=C(Cl)[C@@H]1P[C@]1(C)C1CC1  0
CC(=C1CC1)[C@@H]1P[C@@]1(C)Cl  37 ± 3
C=C(Cl)C(P)C(C)=C1CC1  53 ± 3
C[C@@]12[C@@H](P)[C@]1(Cl)CC21CC1  60 ± 3
C[C@@]1(Cl)[C@@H](P)[C@@]1(C)C1=CC1  136 ± 3